Loss of isocyanic acid, calculated (gas phase, no zero-point energy; products apart; closed-shell steps only; from a machine-learned potential)

(reaction energy, barrier; kJ/mol)
O=C=C=C(O)N=C=O → N=C=O.O=C=C=C=O: -33 ± 2, 194 ± 2
CCC1(C(=N)O)C=C1F → CCC1C=C1F.N=C=O: 28 ± 3, 355 ± 3
CCC(N=S)OC#N → C/C=C/N=S.N=C=O: -55 ± 9, 141 ± 9
N=C1C[BH-]2[NH2+]C2C(=O)O1 → CBNC=C=O.N=C=O: 52 ± 3, 383 ± 3
O=CNC1C=CC1 → C1=CCC1.N=C=O: 36 ± 2, 293 ± 2
C/C(F)=C(\Br)C(N)=O → C/C(F)=C\Br.N=C=O: 62 ± 2, 311 ± 2